Computed reactions and barriers (electronic energies, gas phase; relative to separate molecules; products apart, ions in contact; closed-shell steps only; from a machine-learned potential)

CC1=C[CH2:1][CH:2]=C1P → CC1=C(P)[CH2:2][CH:1]=C1 ([1,5] hydrogen shift): broken C1-H3; formed C2-H3; energy change 4 ± 2 kJ/mol, barrier 122 ± 2 kJ/mol

CC1=[CH:1][CH2:2]C=C1P → CC1=C(P)C=[CH:2][CH2:1]1 ([1,5] hydrogen shift): broken C2-H3; formed C1-H3; energy change 7 ± 2 kJ/mol, barrier 129 ± 2 kJ/mol

CC1=CC[CH:1]=C1[PH2:2] → CC1=CC[CH2:1]C1=[PH:2] ([1,3] hydrogen shift): broken P2-H3; formed C1-H3; energy change -10 ± 2 kJ/mol, barrier 261 ± 2 kJ/mol

CC1=[CH:1]C[CH:2]=C1[PH2:3] → CC1=C2[CH:2](C[CH2:1]1)[PH:3]2 (rearrangement): broken P3-H4; formed C1-H4, C2-P3; energy change 126 ± 2 kJ/mol, barrier 396 ± 2 kJ/mol

C=CC([NH2:1])[C:2](C)(C)[S:3]C#N → C=CC1[NH2+:1][C:2]1(C)C.N#C[S-:3] (fragmentation): broken C2-S3; formed N1-C2; energy change 142 ± 3 kJ/mol, barrier 178 ± 3 kJ/mol

C=CC(N)[C:1](C)([CH3:2])[S:3]C#[N:4] → C(=[S:3])=[NH:4].C=CC(N)[C:1](C)=[CH2:2] (fragmentation): broken C1-S3, C2-H5; formed N4-H5; energy change 79 ± 3 kJ/mol, barrier 180 ± 3 kJ/mol

C[C:3](SC#N)([CH:2](N)C=[CH2:1])[CH3:4] → C[C:3](SC#N)=[CH2:4].N/[CH:2]=C\[CH3:1] (fragmentation): broken C2-C3, C4-H5; formed C1-H5; energy change 89 ± 3 kJ/mol, barrier 247 ± 3 kJ/mol

C=CC(C(C)(C)S[C:2]#[N:3])[NH2:1] → C=CC1C(C)(C)S[C:2](=[NH:3])[NH:1]1 (rearrangement): broken N1-H4; formed N1-C2, N3-H4; energy change -61 ± 3 kJ/mol, barrier 249 ± 3 kJ/mol

C=CC(N)C(C)(S[C:2]#[N:3])[CH3:1] → C=C[C@H](N)[C@@]1(C)S[C:2](=[NH:3])[CH2:1]1 (rearrangement): broken C1-H4; formed C1-C2, N3-H4; energy change 15 ± 3 kJ/mol, barrier 410 ± 3 kJ/mol

C=C[CH:1]([NH2:2])[C:3](C)(C)SC#N → C=C[CH:1]=[NH:2].C[CH:3](C)SC#N (fragmentation): broken C1-C3, N2-H4; formed C3-H4; energy change 69 ± 3 kJ/mol, barrier 422 ± 3 kJ/mol

[SiH3]CC(=[NH:1])[OH:2] → [SiH3]CC([NH2:1])=[O:2] ([1,3] hydrogen shift): broken O2-H3; formed N1-H3; energy change -47 ± 1 kJ/mol, barrier 142 ± 2 kJ/mol

N=[C:2]([CH2:1][SiH3:4])[OH:3] → N=[C:2]=[CH2:1].[OH:3][SiH3:4] (fragmentation): broken C1-Si4, C2-O3; formed O3-Si4; energy change 64 ± 1 kJ/mol, barrier 215 ± 1 kJ/mol

OC([CH2:1][SiH3])=[NH:2] → O/C(=[CH:1]/[SiH3])[NH2:2] ([1,3] hydrogen shift): broken C1-H3; formed N2-H3; energy change 31 ± 1 kJ/mol, barrier 271 ± 2 kJ/mol

[SiH3]C[C:1](=[NH:2])[OH:3] → [OH2:3].[SiH3]C[C:1]#[N:2] (loss of water): broken C1-O3, N2-H4; formed O3-H4; energy change 36 ± 2 kJ/mol, barrier 271 ± 2 kJ/mol

O[C:1](C[SiH3:3])=[NH:2] → O[CH:1]1C[SiH2:3][NH:2]1 (rearrangement): broken Si3-H4; formed C1-H4, N2-Si3; energy change -15 ± 2 kJ/mol, barrier 299 ± 2 kJ/mol

N=[C:2]([CH2:1][SiH3])[OH:3] → N=[C:2]=[CH:1][SiH3].[OH2:3] (loss of water): broken C1-H4, C2-O3; formed O3-H4; energy change 124 ± 1 kJ/mol, barrier 323 ± 1 kJ/mol

Br/[CH:1]=C\C1=[CH:2]C1.CC(Br)[CH:3]=[O:4] → C[C@@H](Br)[C@@H:3]1[C@@H:2]2CC2=C[C@@H:1](Br)[O:4]1 ([4+2] cycloaddition): formed C1-O4, C2-C3; energy change -127 ± 3 kJ/mol, barrier 105 ± 3 kJ/mol

Br/[CH:1]=C\C1=[CH:2]C1.CC(Br)[CH:3]=[O:4] → C[C@H](Br)[C@@H:3]1[C@@H:1](Br)C=C2C[C@@H:2]2[O:4]1 ([4+2] cycloaddition): formed C1-C3, C2-O4; energy change -115 ± 3 kJ/mol, barrier 116 ± 3 kJ/mol

Br/[CH:1]=C\C1=[CH:2]C1.CC(Br)[CH:3]=O → C[C@@H](Br)[C:3](=O)[C@@H:2]1C/C1=C/[CH2:1]Br (addition): broken C3-H4; formed C1-H4, C2-C3; energy change -194 ± 3 kJ/mol, barrier 169 ± 3 kJ/mol

C=N[C:1]1=CN[CH2:2]C1=O → C=N[CH:1]1C=[NH+][CH:2]=C1[O-] (hydrogen shift): broken C2-H3; formed C1-H3; energy change 126 ± 2 kJ/mol, barrier 245 ± 2 kJ/mol

C=NC1=C[NH:1][CH2:2]C1=[O:3] → C=N/C(C=[NH:1])=C1/[CH2:2][O:3]1 ([1,5] shift of a group): broken N1-C2; formed C2-O3; energy change 209 ± 2 kJ/mol, barrier 263 ± 2 kJ/mol

C=NC1=CN[CH2:1]C1=[O:2] → C=Nc1c[nH][cH:1]c1[OH:2] ([1,3] hydrogen shift): broken C1-H3; formed O2-H3; energy change 0 ± 2 kJ/mol, barrier 284 ± 2 kJ/mol

O=C1C[NH:2]C=C1N=[CH2:1] → O=C1C[N:2]=C/C1=N/[CH3:1] ([1,5] hydrogen shift): broken N2-H3; formed C1-H3; energy change 23 ± 2 kJ/mol, barrier 426 ± 2 kJ/mol

C=NC1=C[NH:1]CC1=[O:2] → C=NC1=C([OH:2])C[N:1]=C1 ([1,5] hydrogen shift): broken N1-H3; formed O2-H3; energy change 29 ± 2 kJ/mol, barrier 450 ± 2 kJ/mol

C=C1C(C)=C(C)C[CH:2]([SH:3])[CH2:1]1 → C=C(/C(C)=C(/C)C[CH:2]=[S:3])[CH3:1] (rearrangement): broken C1-C2, S3-H4; formed C1-H4; energy change 107 ± 3 kJ/mol, barrier 342 ± 3 kJ/mol

C=C1C[CH:1]([SH:2])[CH2:3]C(C)=C1C → C=C(C[CH:1]=[S:2])C(C)=C(C)[CH3:3] (rearrangement): broken C1-C3, S2-H4; formed C3-H4; energy change 109 ± 3 kJ/mol, barrier 344 ± 3 kJ/mol

CC1=C(C)[C:2](=[CH2:1])CC([SH:3])C1 → CC1=C(C)[C@@H:2]2C[C@@H](C1)[S:3][CH2:1]2 (rearrangement): broken S3-H4; formed C1-S3, C2-H4; energy change 299 ± 3 kJ/mol, barrier 376 ± 3 kJ/mol

C=[C:1]=C1COCCC1=[CH2:2] → C=[C:1]1C2=C(CCOC2)[CH2:2]1 (ring closure (ring of 4)): formed C1-C2; energy change -11 ± 2 kJ/mol, barrier 159 ± 2 kJ/mol

C=C1C[CH2:4][O:3][CH2:2]C1=[C:1]=C → C=C(C[CH:4]=[O:3])C([CH:1]=C)=[CH2:2] (rearrangement): broken C2-O3, C4-H5; formed C1-H5; energy change -52 ± 2 kJ/mol, barrier 254 ± 2 kJ/mol

C=C=C1C[O:1][CH2:2][CH2:3]C1=C → C=C=C(C[OH:1])C(=C)[CH:3]=[CH2:2] (rearrangement): broken O1-C2, C3-H4; formed O1-H4; energy change 44 ± 2 kJ/mol, barrier 322 ± 2 kJ/mol

C=C1CC[O:3][CH2:2]C1=C=[CH2:1] → C=C(CC[OH:3])C(C#[CH:1])=[CH2:2] (rearrangement): broken C1-H4, C2-O3; formed O3-H4; energy change 44 ± 2 kJ/mol, barrier 322 ± 2 kJ/mol

C=C=C1CO[CH2:1]C[C:2]1=[CH2:3] → C=C=C1CO[C@H:1]2C[C@@:2]12[CH3:3] (rearrangement): broken C1-H4; formed C1-C2, C3-H4; energy change 40 ± 2 kJ/mol, barrier 352 ± 8 kJ/mol

C/[CH:1]=C/C(F)=[S:2].P/C=N/C[CH:4]=[CH2:3] → C[C@H:1]1C=C(F)[S:2][C@H:4](C/N=C/P)[CH2:3]1 ([4+2] cycloaddition): formed C1-C3, S2-C4; energy change -144 ± 4 kJ/mol, barrier 66 ± 4 kJ/mol

FC(=S)/[CH:2]=C/[CH3:1].P/C=N/C[CH:4]=[CH2:3] → FC(=S)[C@H:2](C=[CH2:1])[C@H:4](C/N=C/P)[CH3:3] (addition): broken C1-H5; formed C2-C4, H5-C3; energy change -84 ± 4 kJ/mol, barrier 143 ± 4 kJ/mol

NN(CF)C[OH:1].OC(F)[C:3](Cl)=[CH2:2] → NN(CF)C[O:1][C@@:3](Cl)([C@H](O)F)[CH3:2] (addition): broken O1-H4; formed O1-C3, H4-C2; energy change -79 ± 4 kJ/mol, barrier 246 ± 4 kJ/mol

C[N:1]([CH3:2])[O:3]C(CO)=[C:4]=O → C[N:1]=[CH2:2].O=[CH:4]C(CO)=[O:3] (fragmentation): broken N1-O3, C2-H5; formed C4-H5; energy change -131 ± 3 kJ/mol, barrier 84 ± 3 kJ/mol

CN(C)O[C:1](=C=[O:2])[CH2:3][OH:4] → CN(C)O[C:1]#C[OH:2].[CH2:3]=[O:4] (loss of formaldehyde): broken C1-C3, O4-H5; formed O2-H5; energy change 240 ± 3 kJ/mol, barrier 241 ± 3 kJ/mol

CN(C)O[C:1](C[OH:3])=[C:2]=O → CN(C)O[CH:1]1C[O:3][C:2]1=O (rearrangement): broken O3-H4; formed C1-H4, C2-O3; energy change -89 ± 3 kJ/mol, barrier 256 ± 3 kJ/mol

CN(C)O[C:1](C[OH:3])=[C:2]=O → CN(C)O[CH:1]1C[O:3]1.[O+]#[C-:2] (loss of carbon monoxide): broken C1-C2, O3-H4; formed C1-O3, C1-H4; energy change 9 ± 3 kJ/mol, barrier 274 ± 3 kJ/mol

CN(C)O[C:1](=C=O)[CH2:2][OH:3] → CN(C)O[CH:1]=C=O.[CH2:2]=[O:3] (loss of formaldehyde): broken C1-C2, O3-H4; formed C1-H4; energy change 103 ± 3 kJ/mol, barrier 312 ± 3 kJ/mol

C=CC(N=[CH2:4])=[O:3].CO[C:1]#[C:2]F → C=CC1=N[CH2:4][C:1](OC)=[C:2](F)[O:3]1 ([4+2] cycloaddition): formed C1-C4, C2-O3; energy change -305 ± 3 kJ/mol, barrier 88 ± 3 kJ/mol

C=CC(N=[CH2:3])=[O:2].FC#CO[CH3:1] → C=C/C(=N/[CH2:3][CH2:1]OC#CF)[OH:2] (addition): broken C1-H4; formed C1-C3, H4-O2; energy change -86 ± 3 kJ/mol, barrier 183 ± 3 kJ/mol

C=CC(N=[CH2:3])=[O:2].FC#CO[CH3:1] → C=C/C(=N/[CH3:3])[O:2][CH2:1]OC#CF (addition): broken C1-H4; formed C1-O2, H4-C3; energy change -35 ± 3 kJ/mol, barrier 241 ± 3 kJ/mol

C=C1O[CH2:1][B:2]2[O:3][C:4]2=C1C → C=C1O[CH2:1][C:4]([B:2]=[O:3])=C1C (rearrangement): broken C1-B2, O3-C4; formed C1-C4; energy change -429 ± 3 kJ/mol, barrier 29 ± 3 kJ/mol

C=C1OC[B:1]2[O:2][C:3]2=[C:4]1C → C=C1OC[B-:1]([C:3]#[O+:2])=[C:4]1C (rearrangement): broken B1-O2, C3-C4; formed B1-C4; energy change -219 ± 3 kJ/mol, barrier 108 ± 3 kJ/mol